Lowest calculated barriers found (electronic energies, gas phase; reactants and products apart; closed-shell steps only)

CC(N)OCN.N#CCCCN
- CC(NC(=N)CCCN)OCN: Ea = 2.58 ± 0.04 eV, energy change -0.52 ± 0.04 eV

---

CC(C)(C)C/C=C/O
- CC(C)(C)CCC=O: Ea = 2.68 ± 0.01 eV, energy change -0.31 ± 0.01 eV
- C=C(C)C.C=CCO: Ea = 2.87 ± 0.01 eV, energy change 1.23 ± 0.01 eV
- C#CCC(C)(C)C.O: Ea = 3.61 ± 0.01 eV, energy change 1.10 ± 0.01 eV
- CC1(C)CCC(O)C1: Ea = 4.61 ± 0.02 eV, energy change -0.56 ± 0.01 eV

---

O=C(S)CC1CO1
- OC(=S)CC1CO1: Ea = 1.37 ± 0.02 eV, energy change 0.10 ± 0.02 eV
- C=CCO.O=C=S: Ea = 1.85 ± 0.02 eV, energy change -0.71 ± 0.02 eV
- O=C1CC(O)CS1: Ea = 2.16 ± 0.02 eV, energy change -1.46 ± 0.02 eV
- C=C(S)OCC=O: Ea = 2.20 ± 0.02 eV, energy change 0.30 ± 0.02 eV
- O=C(S)/C=C/CO: Ea = 2.37 ± 0.02 eV, energy change -0.54 ± 0.02 eV
- C=CCOC(=O)S: Ea = 2.43 ± 0.02 eV, energy change -0.73 ± 0.02 eV
- CC(=O)CC(=O)S: Ea = 2.63 ± 0.09 eV, energy change -1.22 ± 0.02 eV
- O=CCCC(=O)S: Ea = 2.64 ± 0.09 eV, energy change -1.05 ± 0.02 eV
- O=C=CC1CO1.S: Ea = 2.87 ± 0.02 eV, energy change 1.32 ± 0.02 eV
- O/C(S)=C/C1CO1: Ea = 3.02 ± 0.02 eV, energy change 0.75 ± 0.02 eV
- O/C(S)=C\C1CO1: Ea = 3.04 ± 0.02 eV, energy change 0.59 ± 0.02 eV
- CC1CO1.O=C=S: Ea = 3.12 ± 0.02 eV, energy change -0.36 ± 0.02 eV

---

CO.O=CCS
- COC(O)CS: Ea = 1.29 ± 0.02 eV, energy change -0.68 ± 0.02 eV
- COC(=O)CS.[H][H]: Ea = 2.72 ± 0.02 eV, energy change -0.23 ± 0.02 eV
- COC=O.CS: Ea = 2.85 ± 0.02 eV, energy change -0.61 ± 0.02 eV